Calculated reactions (gas phase, no zero-point energy; closed-shell steps only; from a machine-learned potential)

reaction, barrier (kJ/mol)
C#C[SiH2]C([SiH3])(Cl)C=C>>[SiH2]=C=CC/C=C(/[SiH3])Cl  157 ± 2
C#C[SiH2]C([SiH3])(Cl)C=C>>C#C[SiH2]C(C=C)[SiH2]Cl  200 ± 2
C#C[SiH2]C([SiH3])(Cl)C=C>>C#C[SiH2]C([SiH3])=C=C.Cl  271 ± 2
C#C[SiH2]C([SiH3])(Cl)C=C>>[SiH3]C1(Cl)CCC=C=[SiH]1  271 ± 2
CSCC(=O)CC(O)CN>>C=C(O)CSC.NCC=O  170 ± 3
CSCC(=O)CC(O)CN>>C=C(O)CC(O)CN.C=S  209 ± 3
CSCC(=O)CC(O)CN>>CSCC(=O)C[C-](O)C[NH3+]  322 ± 3
CSCC(=O)CC(O)CN>>CSC.NCC1CC(=O)O1  369 ± 3
CSCC(=O)CC(O)CN>>CSCC(C)=O.NCC=O  387 ± 3
CSCC(=O)CC(O)CN>>CN.CSCC(=O)CC=O  427 ± 3
CCC(=O)NC=N>>C#N.CCC(=N)O  159 ± 2
CCC(=O)NC=N>>CCC(=O)/N=C/N  186 ± 2
CCC(=O)NC=N>>CC/C(O)=N\C=N  196 ± 2
CCC(=O)NC=N>>C/C=C(\O)NC=N  306 ± 2
CCC(=O)NC=N>>CC.N=CN=C=O  365 ± 2
CSC[C@H](C)[C@@H]1CO1>>CSCC(C)C(C)=O  250 ± 9
CSC[C@H](C)[C@@H]1CO1>>CSCC(C)CC=O  258 ± 9